[R]C=C=C with methaniminium (addition): computed barriers for 5 substituents R (gas phase, no zero-point energy; relative to the pair in contact; lowest routes found; ±0.5 kcal/mol)

R = isopropyl: C=C=CC(C)C.C=[NH2+] → C#CC(C[NH3+])C(C)C

R,barrier / kcal/mol,reaction energy / kcal/mol
isopropyl,12.0,-25.1
cyanomethyl,13.3,-27.6
fluoro,16.8,-25.0
mercapto,20.4,-20.0
fluoromethyl,22.3,-19.1